Calculated reactions, lowest barriers found (gas phase, electronic energies; relative to separate molecules; ±0.8 kcal/mol)

Reactions of C=C=CC(C)=S.C[Si@@]1(S)C[C@H]1O

| product | reaction energy (kcal/mol) | barrier (kcal/mol) |
|---|---|---|
| C=C(CC(C)=S)O[C@@H]1C[Si@@]1(C)S | -30 | 38 |